Isomers, calculated energies in kcal/mol (gas phase, no zero-point energy; best shapes found; machine-learned potential, ±0.6 kcal/mol)

isomer,energy
CC(=O)/C=C/CC(Br)C=N,0.0
C=CC(/N=C/CBr)C(C)=O,9.5
C=CC(N/C=C/Br)C(C)=O,10.9

isomer,energy
C=CCC(C#CC)C=N,0.0
C=CCN/C=C\C#CC,1.1
C=CC/N=C/C=C=CC,2.6

isomer,energy
CCC(N)=O,0.0
COC(C)=N,21.4
C=C(N)OC,33.7

isomer,energy
C[C@H]1CCCN[C@]1(C)Cl,0.0
CCCC(C)(Cl)C(C)=N,7.5
CC/C=C(/C)C(C)(N)Cl,14.1
C=C(C)C(C)(Cl)NCC,17.0
CCN1C[C@H](C)[C@]1(C)Cl,20.8